Computed reactions, easiest found (electronic energies, gas phase; reactants and products apart; closed-shell steps only; machine-learned potential)

O=C(C(O)=S)C(O)C=S
→ O=C1S[C@@]1(O)[C@H](O)C=S: activation energy 1.22 ± 0.03 eV   reaction energy +0.42 ± 0.03 eV
→ O=C1C(O)=CSC1(O)S: activation energy 1.37 ± 0.03 eV   reaction energy -0.52 ± 0.03 eV
→ O=C(S)C(=O)C(O)C=S: activation energy 1.47 ± 0.03 eV   reaction energy -0.14 ± 0.03 eV  ([1,3] hydrogen shift)
→ O=C1S[C@@H](S)[C@@H](O)C1=O: activation energy 1.60 ± 0.03 eV   reaction energy -0.74 ± 0.03 eV
→ O=C1C(=S)O[C@@H](S)[C@@H]1O: activation energy 1.94 ± 0.03 eV   reaction energy -0.12 ± 0.03 eV
→ O=C(C(O)=S)[C@@H]1O[C@H]1S: activation energy 2.56 ± 0.03 eV   reaction energy +0.53 ± 0.03 eV

---

O=C1CNC12CC2
→ C=C=O.N=C1CC1: activation energy 2.61 ± 0.02 eV   reaction energy +1.09 ± 0.02 eV  (retro-[2+2] cycloaddition)
→ NCC(=O)C1=CC1: activation energy 3.06 ± 0.02 eV   reaction energy +0.72 ± 0.02 eV

---

C#CCC(C)OS(C)(=O)=O
→ C#C/C=C\C.CS(=O)(=O)O: activation energy 2.27 ± 0.03 eV   reaction energy +0.64 ± 0.03 eV
→ C#C/C=C/C.CS(=O)(=O)O: activation energy 2.40 ± 0.03 eV   reaction energy +0.66 ± 0.03 eV
→ C=C=C.C=COS(C)(=O)=O: activation energy 2.81 ± 0.03 eV   reaction energy +1.29 ± 0.03 eV
→ C#CCC(C)OS(=C)(=O)O: activation energy 3.03 ± 0.03 eV   reaction energy +2.11 ± 0.03 eV  ([1,3] hydrogen shift)
→ C#CCC(C)=O.C[SH](=O)=O: activation energy 4.06 ± 0.03 eV   reaction energy +1.08 ± 0.03 eV

---

COC1(SC(=O)F)CC1
→ COC1(OC(F)=S)CC1: activation energy 2.50 ± 0.03 eV   reaction energy +0.80 ± 0.03 eV  ([1,3] shift of a group)
→ COC(=O)F.S=C1CC1: activation energy 2.61 ± 0.03 eV   reaction energy +0.87 ± 0.03 eV
→ COC1(F)CC1.O=C=S: activation energy 2.65 ± 0.03 eV   reaction energy -0.05 ± 0.03 eV
→ COC1=CC1.OC(F)=S: activation energy 2.66 ± 0.03 eV   reaction energy +2.51 ± 0.03 eV
→ C=CC(OC)SC(=O)F: activation energy 3.03 ± 0.03 eV   reaction energy -0.20 ± 0.03 eV
→ COC(=S)CCC(=O)F: activation energy 3.08 ± 0.03 eV   reaction energy -1.17 ± 0.03 eV
→ COC1(SF)CC1.[C-]#[O+]: activation energy 3.19 ± 0.03 eV   reaction energy +1.31 ± 0.03 eV  (loss of carbon monoxide)
→ COC(F)=S.O=C1CC1: activation energy 3.89 ± 0.03 eV   reaction energy +1.53 ± 0.03 eV

---

N=C=C=C=C1COC(SS)=N1
→ C=C(C#CC#[NH+])/N=C(\[O-])SS: activation energy 1.59 ± 0.04 eV   reaction energy +1.30 ± 0.09 eV  (ring opening)
→ SSC1=NC(=C=C2C=N2)CO1: activation energy 2.50 ± 0.04 eV   reaction energy +0.92 ± 0.03 eV
→ N=C=C=Cc1coc(SS)n1: activation energy 3.05 ± 0.03 eV   reaction energy -0.84 ± 0.03 eV  ([1,3] hydrogen shift)

---

C=C(Cl)C1CON1C
→ C=C(Cl)/C=N/C.C=O: activation energy 1.60 ± 0.09 eV   reaction energy -1.05 ± 0.02 eV  (retro-[2+2] cycloaddition)
→ C=C(Cl)[C-]1C[OH+]N1C: activation energy 3.57 ± 0.02 eV   reaction energy +3.44 ± 0.02 eV  (hydrogen shift)

---

COC(=O)SC
→ COC(=S)OC: activation energy 3.05 ± 0.02 eV   reaction energy +0.89 ± 0.02 eV  ([1,3] shift of a group)
→ COC.O=C=S: activation energy 3.49 ± 0.02 eV   reaction energy +0.53 ± 0.02 eV
→ COC1(O)CS1: activation energy 3.55 ± 0.02 eV   reaction energy +1.23 ± 0.02 eV
→ CSC1(O)CO1: activation energy 3.92 ± 0.02 eV   reaction energy +1.51 ± 0.02 eV
→ COSC.[C-]#[O+]: activation energy 3.94 ± 0.02 eV   reaction energy +1.56 ± 0.02 eV  (loss of carbon monoxide)
→ C=O.CS[C]O: activation energy 4.23 ± 0.02 eV   reaction energy +3.21 ± 0.02 eV  (loss of formaldehyde)

---

C=COCOC(=C)Cl
→ C#C.C=C(Cl)OCO: activation energy 3.62 ± 0.02 eV   reaction energy +1.29 ± 0.02 eV  (loss of acetylene)

---

CN(C)/N=C/C(C)(C)C
→ C[NH+](C)/N=[C-]/C(C)(C)C: activation energy 2.23 ± 0.03 eV   reaction energy +1.93 ± 0.03 eV  ([1,3] hydrogen shift)

---

F/C(Br)=C1/NCCS1
→ FC(Br)C1=[NH+][CH-]CS1: activation energy 3.17 ± 0.03 eV   reaction energy +1.03 ± 0.02 eV  ([1,4] hydrogen shift)
→ FC(Br)=C=NCCS: activation energy 3.22 ± 0.03 eV   reaction energy +1.42 ± 0.02 eV
→ C=N/C(SC)=C(/F)Br: activation energy 4.51 ± 0.02 eV   reaction energy +0.89 ± 0.03 eV

---

C=CO[SiH2]C.[SiH3]/C=C1/CN1
→ C[SiH2]OCCC([SiH3])C1=NC1: activation energy 1.39 ± 0.03 eV   reaction energy -1.08 ± 0.03 eV  (addition)
→ C[SiH2]OC1CC([SiH3])[C-]2C[NH+]21: activation energy 1.66 ± 0.03 eV   reaction energy +0.20 ± 0.03 eV  ([3+2] cycloaddition)
→ C[SiH2]OC(C)N1C/C1=C/[SiH3]: activation energy 1.98 ± 0.03 eV   reaction energy -1.13 ± 0.03 eV  (addition)

---

CN=C=CSC(C)Br
→ Br.C=CSC=C=NC: activation energy 1.78 ± 0.02 eV   reaction energy +0.98 ± 0.03 eV  (loss of hydrogen bromide)
→ CN=C=CC(C)SBr: activation energy 1.97 ± 0.03 eV   reaction energy -0.14 ± 0.02 eV
→ C/N=C\C=S.C=CBr: activation energy 2.41 ± 0.02 eV   reaction energy +1.01 ± 0.02 eV